Calculated relative energies of isomers, kcal/mol (gas phase, electronic energies; best shapes found)

CC[C@H]1CO[C@@H](C)O1  0.0
C=C(CC)OC(C)O  4.6 ± 0.3
CCOC(C=O)CC  8.4 ± 0.3
CC/C=C/OC(C)O  8.8 ± 0.3
C/C=C/COC(C)O  9.7 ± 0.3
C=COCC(O)CC  14.7 ± 0.3
C=COC(CC)CO  16.5 ± 0.3

---

C/C(CC=O)=N\O  0.0
CC1(C=O)CN1O  24.0 ± 0.5
C/C(=C/O)CN=O  24.5 ± 0.5
C[C@]12CN1O[C@H]2O  33.0 ± 0.5

---

C=C(C(N)=O)N(C)CS  0.0
C=C1N(C)CSC1(N)O  8.2 ± 0.6
C=C(C(=N)O)N(C)CS  12.3 ± 0.6

---

C=C1C[C@H](S)C(=O)[C@@H](S)N1  0.0
N=C1CO[C@]2(CS)S[C@@H]2C1  7.1 ± 0.7
N=C1CO/C(=C/S)C(S)C1  11.8 ± 0.7
N=C1CO[C@H](C=S)[C@@H](S)C1  15.8 ± 0.7

---

CB1CCN=C1C  0.0
C[B-]1=CC[NH+]=C1C  10.0 ± 0.5
C=CB(C)C(C)=N  15.4 ± 0.5
C=CB(C)N[C]C  31.4 ± 0.5

---

CC1(C)C=NCC1[SiH3]  0.0
C=C([SiH3])C(C)(C)C=N  15.1 ± 0.6
CC1(C)[C]NCC1[SiH3]  32.4 ± 0.6

---

C[C@H]1CO[C@H](C)CS1  0.0
CC[C@H]1OC[C@H](C)S1  2.2 ± 0.6
CCC1OCCCS1  3.0 ± 0.6
C=C(C)SC(O)CC  11.7 ± 0.6
C/C=C\SC(C)CO  14.1 ± 0.6
C/C=C\OC(S)CC  19.3 ± 0.6
C/C=C/OCC(C)S  21.4 ± 0.6

---

CC1(Br)CCON1  0.0
C[C@H]1NOC[C@H]1Br  3.6 ± 0.5
CC(=N)CCOBr  5.5 ± 0.5
C=CC(C)(Br)NO  9.8 ± 0.5

---

C=C(SC)C(C)(N)CF  0.0
CS[C@]1(C)N[C@@]1(C)CF  9.9 ± 0.6
CS[C@]1(C)N[C@]1(C)CF  10.6 ± 0.6
[CH2-]/[S+]=C(\C)C(C)(N)CF  31.8 ± 0.6

---

OC1CCN=CN1  0.0
[CH]NCCC(=N)O  46.7 ± 0.6
OC1=[NH+][CH-]NCC1  47.1 ± 0.5